Isomers, calculated energies in eV (gas phase, no zero-point energy; best shapes found; machine-learned potential, ±0.02 eV)

CC(O)(F)/C=P\ON < CC(O)(F)/C=P/ON < CC(F)O/C=P/ON < C[C@@]1(F)O[C@H]1PON
0.00, 0.14, 0.74, 0.95